Computed reactant, transition state and product (gas phase, no zero-point energy; ±0.8 kcal/mol)

C[C@@H](S)O[C@@](C)(N)C[C@@H](O)F → CC=S.C[C@@](N)(O)C[C@@H](O)F

Reactant (Å):
C -2.554 -1.423 0.322
C -1.674 -0.204 0.487
S -2.006 0.677 2.038
O -0.314 -0.614 0.400
C 0.472 -0.075 -0.688
C 1.675 -1.000 -0.753
N -0.326 -0.109 -1.900
C 0.827 1.389 -0.406
C 1.763 1.633 0.766
O 1.423 0.993 1.927
F 3.049 1.240 0.377
H -2.367 -1.875 -0.652
H -2.322 -2.155 1.095
H -3.604 -1.151 0.396
H -1.892 0.520 -0.296
H -1.876 -0.392 2.834
H 2.379 -0.644 -1.503
H 1.328 -1.997 -1.025
H 2.190 -1.057 0.202
H -0.326 -1.040 -2.294
H 0.050 0.521 -2.595
H 1.300 1.821 -1.288
H -0.098 1.941 -0.225
H 1.852 2.698 0.974
H 0.813 0.273 1.722

Transition state (Å), 38 kcal/mol above it:
C -2.856 -1.238 -0.007
C -1.861 -0.166 0.340
S -1.837 0.388 2.056
O -0.478 -0.783 0.339
C 0.545 -0.233 -0.575
C 1.765 -1.086 -0.289
N -0.021 -0.421 -1.887
C 0.748 1.270 -0.361
C 1.602 1.723 0.814
O 1.302 1.127 2.022
F 2.918 1.410 0.561
H -2.695 -1.591 -1.025
H -2.771 -2.066 0.693
H -3.859 -0.824 0.069
H -1.858 0.630 -0.398
H -0.479 -0.462 1.479
H 2.589 -0.760 -0.920
H 1.529 -2.126 -0.514
H 2.071 -1.000 0.749
H 0.060 -1.386 -2.177
H 0.445 0.157 -2.571
H 1.227 1.672 -1.256
H -0.223 1.758 -0.278
H 1.561 2.813 0.884
H 0.337 1.169 2.165

Product (Å), at 10 kcal/mol:
C -3.854 -0.471 0.923
C -2.470 -0.091 1.310
S -2.087 0.843 2.579
O 0.281 -1.318 -0.239
C 1.025 -0.397 -1.023
C 2.503 -0.770 -0.975
N 0.443 -0.521 -2.352
C 0.760 1.037 -0.556
C 1.241 1.397 0.838
O 1.035 0.382 1.775
F 2.597 1.631 0.813
H -3.939 -1.559 0.927
H -4.593 -0.038 1.591
H -4.042 -0.151 -0.103
H -1.676 -0.488 0.675
H 0.591 -1.188 0.665
H 3.096 -0.081 -1.576
H 2.622 -1.779 -1.366
H 2.884 -0.738 0.044
H 0.437 -1.505 -2.596
H 1.035 -0.054 -3.028
H 1.207 1.744 -1.257
H -0.321 1.184 -0.592
H 0.770 2.321 1.177
H 0.217 0.585 2.258

Bond lengths, start to saddle to product (Å; atoms in order): C2-O4 1.42, 1.51, 3.39; S3-H16 1.34, 1.70, 3.87; O4-H16 2.90, 1.18, 0.97